Calculated reaction path (electronic energies, gas phase; from a machine-learned potential, ±0.6 kcal/mol)

CC1COCN1O → CC1COC[NH+]1[O-] ([1,2] hydrogen shift)

16
reactant, positions in Å
C 0.92 0.95 1.19
C 0.34 -0.33 0.61
C 1.00 -0.74 -0.70
O 0.30 0.01 -1.70
C -0.91 0.50 -1.11
N -1.06 -0.10 0.21
O -1.61 -1.42 -0.02
H 0.33 1.30 2.03
H 0.96 1.74 0.44
H 1.94 0.77 1.53
H 0.35 -1.12 1.35
H 0.87 -1.81 -0.89
H 2.05 -0.48 -0.75
H -0.83 1.58 -0.98
H -1.76 0.25 -1.73
H -2.38 -1.41 0.55

16
transition state, 48.9 kcal/mol above the reactant
C 0.89 0.87 1.26
C 0.36 -0.39 0.60
C 1.01 -0.68 -0.74
O 0.39 0.26 -1.61
C -0.95 0.41 -1.19
N -1.02 -0.20 0.14
O -1.72 -1.55 0.05
H 0.28 1.14 2.13
H 0.89 1.71 0.57
H 1.91 0.71 1.60
H 0.36 -1.24 1.27
H 0.80 -1.70 -1.06
H 2.08 -0.49 -0.75
H -1.18 1.48 -1.14
H -1.65 -0.13 -1.82
H -1.96 -0.46 0.70

16
product, 20.1 kcal/mol relative to the reactant
C 0.77 0.83 1.27
C 0.36 -0.46 0.59
C 1.04 -0.69 -0.74
O 0.39 0.25 -1.60
C -0.95 0.37 -1.19
N -1.07 -0.39 0.11
O -1.60 -1.62 -0.08
H 0.13 1.06 2.12
H 0.74 1.66 0.57
H 1.79 0.74 1.64
H 0.39 -1.32 1.25
H 0.87 -1.71 -1.09
H 2.10 -0.45 -0.73
H -1.19 1.42 -1.04
H -1.64 -0.13 -1.86
H -1.62 0.16 0.77

Bond lengths, start to saddle to product (Å; atoms in order): O7–H16 0.96, 1.29, 1.97; N6–H16 1.89, 1.12, 1.03


CC(=O)[n+]1ccccc1CF → C/C(O)=[n+]1\cccc\c1=C\F (hydrogen shift)

20
reactant, positions in Å
C -2.34 -0.39 1.12
C -1.28 -0.22 2.00
C -0.04 0.09 1.50
N 0.15 0.23 0.17
C -0.86 0.07 -0.72
C -2.12 -0.26 -0.25
C -0.55 0.21 -2.18
F 0.62 -0.47 -2.43
H -3.32 -0.64 1.49
H -1.41 -0.32 3.07
H 0.83 0.25 2.12
H -2.92 -0.41 -0.96
H -0.41 1.25 -2.46
H -1.35 -0.24 -2.77
C 2.64 -0.18 -0.03
C 1.51 0.75 -0.31
O 1.51 1.81 -0.82
H 3.54 0.23 -0.46
H 2.78 -0.31 1.04
H 2.41 -1.15 -0.47

20
transition state, 47.0 kcal/mol above the reactant
C -2.29 -0.45 0.97
C -1.16 -0.83 1.74
C 0.08 -0.71 1.22
N 0.25 -0.25 -0.10
C -0.86 -0.14 -0.94
C -2.14 -0.10 -0.34
C -0.62 0.08 -2.30
F 0.38 -0.63 -2.88
H -3.28 -0.49 1.41
H -1.27 -1.20 2.75
H 0.98 -0.95 1.76
H -2.99 0.11 -0.98
H 0.27 1.11 -1.94
H -1.45 0.28 -2.96
C 2.48 0.66 0.59
C 1.37 0.55 -0.39
O 1.39 1.20 -1.44
H 3.24 1.30 0.16
H 2.12 1.08 1.53
H 2.89 -0.33 0.79

20
product, 25.7 kcal/mol relative to the reactant
C -2.31 -0.31 0.97
C -1.16 -0.83 1.69
C 0.07 -0.74 1.17
N 0.24 -0.09 -0.10
C -0.90 -0.11 -0.97
C -2.19 0.02 -0.32
C -0.77 -0.36 -2.28
F 0.41 -0.60 -2.84
H -3.27 -0.26 1.47
H -1.28 -1.31 2.65
H 0.97 -1.10 1.64
H -3.04 0.32 -0.92
H 0.71 1.34 -1.98
H -1.60 -0.37 -2.97
C 2.46 0.67 0.62
C 1.32 0.63 -0.33
O 1.47 1.37 -1.38
H 3.22 1.33 0.22
H 2.13 1.02 1.59
H 2.88 -0.33 0.74

Changing bonds at start, saddle and product (Å; atoms numbered as listed): C7–H13 1.09, 1.41, 2.27; H13–O17 2.58, 1.24, 0.97